Easiest reactions found, calculated (gas phase, electronic energies; reactants and products apart; closed-shell steps only)

# C[C@H](F)C(=O)[C@H](C)CCl
  C=C(C)C(=O)C(C)F.Cl   ΔE = 71 ± 3 kJ/mol, Ea = 257 ± 3 kJ/mol
  C=CC(=O)C(C)CCl.F   ΔE = 56 ± 3 kJ/mol, Ea = 257 ± 3 kJ/mol
  C/C(CCl)=C(\O)C(C)F   ΔE = 36 ± 3 kJ/mol, Ea = 303 ± 3 kJ/mol
  CC[C@H](Cl)C(=O)[C@H](C)F   ΔE = 7 ± 3 kJ/mol, Ea = 308 ± 3 kJ/mol
  C[C@H](Cl)CC(=O)[C@H](C)F   ΔE = -9 ± 3 kJ/mol, Ea = 313 ± 3 kJ/mol
  C=CCCl.CC(F)C=O   ΔE = 135 ± 3 kJ/mol, Ea = 367 ± 3 kJ/mol

* * *

# CC1C=NC1
  C=N/C=C/C   ΔE = -28 ± 1 kJ/mol, Ea = 142 ± 2 kJ/mol
  C=N/C=C\C   ΔE = -28 ± 1 kJ/mol, Ea = 165 ± 2 kJ/mol
  C#N.C=CC   ΔE = -4 ± 2 kJ/mol, Ea = 218 ± 9 kJ/mol
  CC1=CN=C1.[H][H]   ΔE = 282 ± 2 kJ/mol, Ea = 403 ± 2 kJ/mol

* * *

# C#[N+][O-].C[Si](C)(Cl)CCCl
  C[Si](C)(CCCl)O/N=C\Cl   ΔE = -93 ± 3 kJ/mol, Ea = 132 ± 3 kJ/mol
  C[Si](Cl)(C/C=N\O)CCCl   ΔE = -143 ± 3 kJ/mol, Ea = 190 ± 3 kJ/mol
  C[Si](C)(Cl)CCCl.[C-]#[N+]O   ΔE = 61 ± 3 kJ/mol, Ea = 273 ± 3 kJ/mol
  [CH]N(O)C[Si](C)(Cl)CCCl   ΔE = 63 ± 3 kJ/mol, Ea = 317 ± 3 kJ/mol